Lowest calculated barriers found (gas phase, no zero-point energy; products apart; from a machine-learned potential)

# C/N=C(\CN)PC

| product | barrier (kcal/mol) | reaction energy (kcal/mol) |
|---|---|---|
| CN/C(CN)=P/C | 41.8 ± 0.5 | -5.1 ± 0.5 |
| C/N=C\PC.C=N | 78.8 ± 0.5 | 24.3 ± 0.5 |
| CN.CN=C=PC | 89.3 ± 0.7 | 21.3 ± 0.5 |

---

# N#CC(Cl)/C=C\Cl

| product | barrier (kcal/mol) | reaction energy (kcal/mol) |
|---|---|---|
| N#C/C=C\C(Cl)Cl | 54.6 ± 2.1 | -4.1 ± 0.5 |
| Cl/C=C\C1(Cl)C=N1 | 77.3 ± 0.5 | 34.7 ± 0.5 |
| C=C(Cl)C(Cl)C#N | 105.5 ± 0.5 | 0.2 ± 0.5 |
| ClC1=NC=CC1Cl | 108.9 ± 0.5 | -2.1 ± 0.5 |